Lowest calculated barriers found (electronic energies, gas phase; products apart; closed-shell steps only; from a machine-learned potential)

From CC[C@@H](CO)[C@@H](Cl)CC
  C/C=C\C(CC)CO.Cl   Ea = 238 ± 3 kJ/mol; ΔE +83 ± 3 kJ/mol  (loss of hydrogen chloride)
  C=C(CC)C(Cl)CC.O   Ea = 297 ± 3 kJ/mol; ΔE +42 ± 3 kJ/mol  (loss of water)
  CC/C=C(\Cl)CC.CO   Ea = 371 ± 9 kJ/mol; ΔE +101 ± 3 kJ/mol  (loss of methanol)
  C=O.CCCC(Cl)CC   Ea = 402 ± 3 kJ/mol; ΔE +79 ± 3 kJ/mol  (loss of formaldehyde)

From C[SiH2]C(CN)CN
  C=CCN.C[SiH2]N   Ea = 204 ± 2 kJ/mol; ΔE +5 ± 2 kJ/mol
  C=C(CN)[SiH2]C.N   Ea = 277 ± 2 kJ/mol; ΔE +48 ± 2 kJ/mol  (loss of ammonia)
  C[SiH2]CC(N)CN   Ea = 418 ± 2 kJ/mol; ΔE -18 ± 2 kJ/mol
  C=N.C[SiH2]CCN   Ea = 427 ± 2 kJ/mol; ΔE +88 ± 2 kJ/mol